Calculated reaction energies (electronic energies, gas phase; reactants and products apart; closed-shell steps only; from a machine-learned potential)

reactant: C/C(N)=C(\N)F
product: CC(=N)[C]N.F
reaction energy: 42.2 ± 0.4 kcal/mol

reactant: C/C(N)=C(\N)F
product: CC(N)C(=N)F
reaction energy: -6.7 ± 0.4 kcal/mol

reactant: C/C(N)=C(\N)F
product: CC(=N)C=N.F
reaction energy: 8.1 ± 0.4 kcal/mol

reactant: C/C(N)=C(\N)F
product: C=C=C(N)F.N
reaction energy: 38.5 ± 0.4 kcal/mol

reactant: C/C(N)=C(\N)F
product: CC(=N)C(=N)F.[H][H]
reaction energy: 22.8 ± 0.4 kcal/mol

* * *

reactant: C[C@@H]1NN[C@@H](C)C1O
product: CC(N)C=O.CC=N
reaction energy: 1.7 ± 0.6 kcal/mol

reactant: C[C@@H]1NN[C@@H](C)C1O
product: CC1=CC(C)NN1.O
reaction energy: 9.2 ± 0.6 kcal/mol

reactant: C[C@@H]1NN[C@@H](C)C1O
product: C[C-]1N[NH2+][C@@H](C)[C@H]1O
reaction energy: 68.0 ± 0.6 kcal/mol

reactant: C[C@@H]1NN[C@@H](C)C1O
product: C.C[C@@H]1NN=C[C@@H]1O
reaction energy: 8.2 ± 0.6 kcal/mol

reactant: C[C@@H]1NN[C@@H](C)C1O
product: C[C@@H]1NN2[C@@H]1[C@@H]2C.O
reaction energy: 41.6 ± 0.6 kcal/mol

reactant: C[C@@H]1NN[C@@H](C)C1O
product: CCNNC(C)C=O
reaction energy: 9.4 ± 0.6 kcal/mol

reactant: C[C@@H]1NN[C@@H](C)C1O
product: C/C=N/NC(C)[CH-][OH2+]
reaction energy: 82.5 ± 0.6 kcal/mol

* * *

reactant: CC(Br)C(C)(C)C.FB(F)F
product: CC(C)(C)C(Br)CB(F)F.F
reaction energy: 31.1 ± 0.8 kcal/mol

reactant: CC(Br)C(C)(C)C.FB(F)F
product: CC(C)(C)C(Br)CF.FBF
reaction energy: 54.2 ± 0.8 kcal/mol

* * *

reactant: CC(=O)CCBr.S
product: CC(O)(S)CCBr
reaction energy: -7.8 ± 0.5 kcal/mol

reactant: CC(=O)CCBr.S
product: CC(=O)S.CCBr
reaction energy: -3.0 ± 0.5 kcal/mol

reactant: CC(=O)CCBr.S
product: C.O=C(S)CCBr
reaction energy: -4.0 ± 0.5 kcal/mol

* * *

reactant: BrCCOc1ccccc1.C=CC=C
product: C/C=C\CC(Br)COc1ccccc1
reaction energy: -23.4 ± 1.0 kcal/mol

* * *

reactant: CC1=C(C)SC(=S)CO1
product: C=C([S-])/[S+]=C(/C)C(C)=O
reaction energy: 47.3 ± 2.1 kcal/mol

reactant: CC1=C(C)SC(=S)CO1
product: CC1=C(C)SC(S)=CO1
reaction energy: 8.0 ± 0.6 kcal/mol

reactant: CC1=C(C)SC(=S)CO1
product: C=C(S)SC(=C)C(C)=O
reaction energy: 10.8 ± 0.6 kcal/mol

reactant: CC1=C(C)SC(=S)CO1
product: CC1=[S+]C([S-])=COC1C
reaction energy: 37.8 ± 0.6 kcal/mol

reactant: CC1=C(C)SC(=S)CO1
product: CC(C)=C1OCC(=S)S1
reaction energy: 0.6 ± 0.6 kcal/mol

* * *

reactant: BrCCc1cccs1.C=CO
product: O=CCC1C=C(CCBr)SC1
reaction energy: -12.7 ± 0.8 kcal/mol

reactant: BrCCc1cccs1.C=CO
product: O=CC[C@@H]1C=CS[C@H]1CCBr
reaction energy: -10.3 ± 0.8 kcal/mol

reactant: BrCCc1cccs1.C=CO
product: CC(O)c1ccsc1CCBr
reaction energy: -25.1 ± 0.8 kcal/mol

reactant: BrCCc1cccs1.C=CO
product: OCCc1csc(CCBr)c1
reaction energy: -22.6 ± 0.8 kcal/mol

* * *

reactant: NC#CN=S.O[C@@H]1N[C@]1(O)F
product: N=C=C=NS[C@@](O)(F)[C@@H](N)O
reaction energy: -45.5 ± 0.8 kcal/mol

* * *

reactant: CSC(C)(C)F.S=C1N=CCN1
product: CC(C)(F)SCC1(S)N=CCN1
reaction energy: -3.1 ± 0.8 kcal/mol

* * *

reactant: CC[C@@]1([C@@H](C)Cl)[C@H]2SN21
product: CC/C(=N/C=S)C(C)Cl
reaction energy: -37.0 ± 0.6 kcal/mol

* * *

reactant: Fc1ccc(CCBr)cc1.[N-]=[N+]=N
product: FC1=CC=C(CCBr)[C@@H]2N=NN[C@H]12
reaction energy: 8.0 ± 0.9 kcal/mol

reactant: Fc1ccc(CCBr)cc1.[N-]=[N+]=N
product: F[C@@]12C=CC(CCBr)=C[C@@H]1N=NN2
reaction energy: 2.6 ± 0.9 kcal/mol

reactant: Fc1ccc(CCBr)cc1.[N-]=[N+]=N
product: FC1=CC=C(CCBr)[C@@H]2NN=N[C@H]12
reaction energy: 10.3 ± 0.9 kcal/mol

reactant: Fc1ccc(CCBr)cc1.[N-]=[N+]=N
product: F[C@@]12C=CC(CCBr)=C[C@@H]1NN=N2
reaction energy: 6.9 ± 1.0 kcal/mol

reactant: Fc1ccc(CCBr)cc1.[N-]=[N+]=N
product: FC1=C[C@@H]2N=NN[C@]2(CCBr)C=C1
reaction energy: 9.9 ± 0.9 kcal/mol

reactant: Fc1ccc(CCBr)cc1.[N-]=[N+]=N
product: [N-]=[N+]=N[C@@H]1C=C(CCBr)C=C[C@H]1F
reaction energy: 16.6 ± 0.9 kcal/mol

* * *

reactant: N=C=C1CC=C([SiH3])C1
product: [SiH3]C1=CCC2(C=N2)C1
reaction energy: 15.2 ± 0.6 kcal/mol

reactant: N=C=C1CC=C([SiH3])C1
product: N=CC1=CC=C([SiH3])C1
reaction energy: -16.7 ± 0.6 kcal/mol